Calculated reactions and barriers (gas phase, electronic energies; closed-shell steps only)

C[PH:4]/C(C(=O)O)=[C:3](/F)O[N:2]=[CH2:1]>>C/[P:4]=C(\C(=O)O)[C:3]1(F)O[NH:2][CH2:1]1
broken P4–H5; formed C1–C3, N2–H5
barrier 229 ± 9 kJ/mol, ΔE +29 ± 3 kJ/mol